Easiest reactions found, calculated (gas phase, electronic energies; reactants and products apart)

# C=C(/C(C#N)=N\C)C(C)P

| product | reaction energy (kcal/mol) | barrier (kcal/mol) |
|---|---|---|
| C=C1[C-](C#N)[NH+](C)PC1C | 16.8 ± 0.7 | 45.1 ± 0.7 |
| C/N=C(/C#N)[C@@]1(C)P[C@H]1C | -4.5 ± 0.7 | 56.2 ± 2.1 |

* * *

# CC1CN=C(CCN)O1

| product | reaction energy (kcal/mol) | barrier (kcal/mol) |
|---|---|---|
| C=C1NCC(C)O1.C=N | 37.8 ± 0.6 | 49.1 ± 0.6 |
| C[C@@H]1CN[C@]2(CCN2)O1 | 20.5 ± 0.6 | 62.3 ± 0.6 |
| CC/C=N\C(=O)CCN | 7.8 ± 0.6 | 68.4 ± 0.6 |
| C=CC/N=C(\O)CCN | 19.2 ± 0.6 | 68.8 ± 0.6 |
| CC1CN/C(=C/CN)O1 | 16.1 ± 0.6 | 78.1 ± 0.6 |
| C=CCNC(=O)CCN | 3.1 ± 0.6 | 78.8 ± 0.6 |
| C=N.CC1=NCC(C)O1 | 22.7 ± 0.6 | 80.6 ± 2.1 |

* * *

# C=C(F)C#CC(N)O

| product | reaction energy (kcal/mol) | barrier (kcal/mol) |
|---|---|---|
| C=C(F)C#CC=O.N | 10.6 ± 0.6 | 41.4 ± 0.6 |
| C#CC(=C)F.NC=O | -0.4 ± 0.6 | 51.4 ± 0.6 |
| C=C(F)C#CC=N.O | 10.3 ± 0.6 | 54.1 ± 0.6 |
| CC(F)=C=C1NC1O | 19.6 ± 0.6 | 71.8 ± 0.6 |
| C=C=C=C=C(N)O.F | 21.9 ± 0.6 | 81.3 ± 0.6 |

* * *

# NNC(=O)N[SiH3]

| product | reaction energy (kcal/mol) | barrier (kcal/mol) |
|---|---|---|
| N=C(NN)O[SiH3] | 7.5 ± 0.4 | 17.7 ± 0.4 |
| NN/C(O)=N\[SiH3] | 16.3 ± 0.4 | 45.6 ± 0.4 |
| N/N=C(/O)N[SiH3] | 21.1 ± 0.4 | 50.1 ± 0.4 |
| N/N=C(/N)O[SiH3] | 10.3 ± 0.4 | 56.4 ± 0.4 |

* * *

# C[C@@]1(Cl)NC[C@@H](O)S1

| product | reaction energy (kcal/mol) | barrier (kcal/mol) |
|---|---|---|
| CC1=NCC(O)S1.Cl | 6.0 ± 0.6 | 13.7 ± 0.6 |
| C/C(Cl)=N/CC(O)S | 9.2 ± 0.6 | 47.0 ± 0.6 |
| CC(S)(Cl)NCC=O | 13.5 ± 0.6 | 49.9 ± 0.6 |
| C=C(Cl)NCC(O)S | 21.3 ± 0.6 | 53.2 ± 0.6 |
| CC(S)(Cl)N/C=C/O | 22.2 ± 0.6 | 70.0 ± 0.6 |
| CC1(Cl)NC=CS1.O | 10.8 ± 0.6 | 75.0 ± 0.6 |

* * *

# CNC=C=C(C)CF

| product | reaction energy (kcal/mol) | barrier (kcal/mol) |
|---|---|---|
| C#CC(C)CF.C=N | 20.5 ± 0.6 | 53.8 ± 0.6 |
| C=C(C)/C(F)=C/NC | -18.4 ± 0.6 | 57.5 ± 0.6 |
| C=C(C)C#CNC.F | 12.6 ± 0.6 | 66.0 ± 0.7 |
| CC1(CF)C=CNC1 | -30.8 ± 0.6 | 102.0 ± 0.6 |

* * *

# C[C@@]1(N2OS2)C[C@H]1O.OC12CN1S2

| product | reaction energy (kcal/mol) | barrier (kcal/mol) |
|---|---|---|
| CC1(N2OS2=S)CC1O.OC1=NC1 | -28.0 ± 0.9 | 8.0 ± 0.9 |

* * *

# NCNC(=O)NCF

| product | reaction energy (kcal/mol) | barrier (kcal/mol) |
|---|---|---|
| C=N.N=C(O)NCF | 35.4 ± 0.6 | 41.7 ± 0.6 |
| [NH3+]C/N=C(\[O-])NCF | 39.6 ± 0.6 | 46.3 ± 0.6 |
| NCN/C(O)=N\CF | 18.1 ± 0.6 | 47.4 ± 0.6 |
| NC/N=C(/O)NCF | 20.1 ± 0.6 | 50.9 ± 0.6 |
| NC[NH2+]/C([O-])=N/CF | 33.1 ± 0.6 | 51.1 ± 0.6 |
| C=NC(=O)NCN.F | 18.4 ± 0.6 | 53.1 ± 0.6 |
| NCF.NCN=C=O | 22.5 ± 0.6 | 55.4 ± 0.6 |
| OC1(NCF)NCN1 | 35.6 ± 0.6 | 73.3 ± 0.6 |